Calculated start, saddle point and product (gas phase, no zero-point energy; ±3 kJ/mol)

CCC(O)=C=C(C)NC → CCC([O-])=C=C(C)[NH2+]C ([1,5] hydrogen shift)

Start (Å)
C -1.03 -0.80 3.22
C 0.24 -0.43 2.46
C 0.29 -1.07 1.11
O 0.42 -2.45 1.21
C 0.19 -0.44 -0.04
C 0.07 0.13 -1.22
C -1.27 0.38 -1.85
N 1.19 0.48 -2.01
C 1.15 1.76 -2.69
H -1.91 -0.43 2.69
H -1.12 -1.88 3.33
H -1.03 -0.35 4.21
H 1.12 -0.77 3.02
H 0.32 0.64 2.34
H 0.40 -2.81 0.32
H -2.05 -0.06 -1.24
H -1.46 1.45 -1.95
H -1.30 -0.05 -2.85
H 2.04 0.37 -1.48
H 0.36 1.77 -3.44
H 0.99 2.61 -2.02
H 2.10 1.91 -3.21

Saddle point (Å), 136 kJ/mol above the start
C -0.59 -1.26 3.28
C 0.56 -0.62 2.49
C 0.29 -0.60 1.02
O 0.93 -1.42 0.26
C -0.67 0.26 0.46
C -0.49 0.75 -0.77
C -1.46 1.50 -1.62
N 0.84 0.42 -1.38
C 0.84 0.14 -2.82
H -1.51 -0.70 3.11
H -0.75 -2.29 2.96
H -0.36 -1.26 4.34
H 1.49 -1.15 2.67
H 0.67 0.42 2.82
H 1.03 -0.64 -0.71
H -2.37 1.63 -1.05
H -1.08 2.49 -1.89
H -1.70 0.97 -2.54
H 1.53 1.13 -1.17
H 0.14 -0.67 -3.02
H 0.54 1.02 -3.41
H 1.83 -0.17 -3.13

Product (Å), +118 kJ/mol from the start
C -0.52 -1.47 3.27
C 0.44 -0.59 2.48
C 0.16 -0.71 1.00
O 0.68 -1.65 0.35
C -0.76 0.22 0.42
C -0.49 0.80 -0.73
C -1.30 1.75 -1.55
N 0.85 0.41 -1.40
C 0.77 0.07 -2.84
H -1.55 -1.16 3.08
H -0.41 -2.51 2.96
H -0.32 -1.41 4.34
H 1.47 -0.89 2.66
H 0.32 0.45 2.78
H 1.09 -0.45 -0.87
H -2.19 1.99 -0.99
H -0.75 2.68 -1.75
H -1.60 1.34 -2.52
H 1.56 1.13 -1.24
H -0.00 -0.68 -2.95
H 0.52 0.96 -3.42
H 1.73 -0.33 -3.16

Changing bonds at start, saddle and product (Å; atoms numbered as listed): O4–H15 0.96, 1.25, 1.75; N8–H15 4.11, 1.27, 1.05


C/C=C(/CC)C(N)Cl → C/C=C(\C=N)CC.Cl (loss of hydrogen chloride)

Start (Å)
C 1.41 0.95 -2.07
C 0.87 -0.16 -1.24
C -0.10 -0.11 -0.31
C -0.53 -1.35 0.42
C 0.31 -1.65 1.66
C -0.79 1.17 0.04
N -1.00 1.34 1.43
Cl -2.41 1.19 -0.91
H 0.87 1.89 -1.96
H 2.46 1.14 -1.83
H 1.37 0.67 -3.13
H 1.30 -1.14 -1.42
H -1.59 -1.27 0.69
H -0.47 -2.20 -0.27
H 1.35 -1.82 1.37
H 0.30 -0.82 2.36
H -0.05 -2.54 2.17
H -0.28 2.04 -0.36
H -1.49 2.20 1.62
H -1.52 0.58 1.83

Saddle point (Å), 68 kJ/mol above the start
C 1.04 0.84 -2.26
C 0.71 -0.30 -1.36
C 0.03 -0.24 -0.19
C -0.31 -1.47 0.60
C 0.50 -1.61 1.89
C -0.41 1.05 0.26
N -1.22 1.22 1.27
Cl -1.97 2.79 -1.20
H 0.36 1.68 -2.15
H 2.07 1.17 -2.09
H 0.99 0.50 -3.29
H 1.01 -1.29 -1.69
H -1.38 -1.48 0.83
H -0.14 -2.35 -0.03
H 1.56 -1.69 1.66
H 0.37 -0.74 2.54
H 0.20 -2.49 2.45
H -0.07 1.95 -0.21
H -1.65 2.13 1.32
H -1.67 0.44 1.72

Product (Å), +19 kJ/mol from the start
C 1.19 0.57 -2.39
C 0.78 -0.49 -1.41
C -0.01 -0.37 -0.33
C -0.27 -1.55 0.57
C 0.51 -1.49 1.88
C -0.63 0.91 0.03
N -1.45 1.13 0.99
Cl -2.06 4.08 0.89
H 0.71 1.53 -2.23
H 2.27 0.71 -2.36
H 0.95 0.23 -3.40
H 1.20 -1.47 -1.60
H -1.34 -1.63 0.77
H -0.00 -2.46 0.03
H 1.58 -1.53 1.69
H 0.30 -0.57 2.43
H 0.25 -2.33 2.53
H -0.39 1.77 -0.58
H -1.90 2.77 1.05
H -1.65 0.29 1.53

Bond lengths, start to saddle to product (Å; atoms in order): C6–Cl8 1.87, 2.76, 3.59; N7–H19 1.01, 1.01, 1.71; Cl8–H19 2.88, 2.63, 1.33